Isomers by computed energy, eV (gas phase, electronic energies; best shapes found; machine-learned potential)

| isomer | energy |
|---|---|
| Fc1ncccc1Cc1ccccc1 | 0.00 |
| FC1=NC=CC/C1=C\c1ccccc1 | 1.12 ± 0.04 |
| FC1N=CC=C/C1=C\c1ccccc1 | 1.34 ± 0.04 |
| Fc1nccc2c1CC1=CC2C=CC1 | 2.71 ± 0.04 |

| isomer | energy |
|---|---|
| ClCc1cccnc1 | 0.00 |
| Cl/C=C1\C=CCN=C1 | 1.09 ± 0.02 |
| C=C1C=CC(Cl)N=C1 | 1.11 ± 0.03 |
| Cl/C=C1/C=CCN=C1 | 1.15 ± 0.02 |
| ClCC1C=C=CN=C1 | 3.34 ± 0.02 |

| isomer | energy |
|---|---|
| NCNC(=O)CS | 0.00 |
| NC/N=C(\O)CS | 0.56 ± 0.02 |
| N=C(CS)OCN | 0.66 ± 0.02 |
| NC/N=C(/O)CS | 0.71 ± 0.02 |
| NCN/C(O)=C\S | 0.86 ± 0.02 |

| isomer | energy |
|---|---|
| CC1C=C(S)C1=O | 0.00 |
| CC1CC(=S)C1=O | 0.07 ± 0.02 |
| CC1=C(O)C(=S)C1 | 0.15 ± 0.02 |
| C=CCC(=S)C=O | 0.17 ± 0.02 |
| CC(=C=O)CC=S | 0.21 ± 0.02 |
| C[C@@]12C[C@@H](S1)C2=O | 0.60 ± 0.02 |